Loss of hydrogen, calculated reaction energy (electronic energies, gas phase; products apart; closed-shell steps only; from a machine-learned potential, ±0.5 kcal/mol)

reaction energy in kcal/mol
OCCC(O)[SiH3]>>OC1CCO[SiH2]1.[H][H]  -7.2
N/C(O)=C(/N)S>>N=C(O)C(N)=S.[H][H]  12.2
C/C(=N/[SiH3])C(O)O[SiH3]>>CC1=N[SiH2]OC1O[SiH3].[H][H]  -15.7
CC1=C(CCF)N1>>C=C1N=C1CCF.[H][H]  14.1
C#CC/C=[NH+]\[BH2-]C>>C#C/C=C/NBC.[H][H]  -5.2
[BH3-][OH+]CB(O)O>>BOCB(O)O.[H][H]  -9.1